Isomers by computed energy, eV (electronic energies, gas phase; best shapes found; machine-learned potential, ±0.03 eV)

| isomer | energy |
|---|---|
| CC1=CC(=O)C(O)(C(N)=O)O1 | 0.00 |
| CC(=O)CC(=O)C(=O)C(N)=O | 0.27 |
| CC(=O)/C=C(/O)C(=O)C(N)=O | 0.43 |
| C=C1CC(=O)C(O)(C(N)=O)O1 | 0.45 |
| C=C(O)CC(=O)C(=O)C(N)=O | 0.82 |
| CC1=CC(=O)C(=O)C(N)(O)O1 | 0.83 |
| CC(=O)CC(=O)C(=O)C(=N)O | 0.87 |
| CC(=O)CC1(O)OC(=N)C1=O | 1.32 |

| isomer | energy |
|---|---|
| C=C(C=O)c1ccc(OC)cc1 | 0.00 |
| COc1ccc(C(C)=C=O)cc1 | 0.06 |
| COC1=CC2C(=O)C(C)=C2C=C1 | 1.27 |